Calculated reactions (gas phase, no zero-point energy; relative to separate molecules; closed-shell steps only)

{
 "reactant": "C=[N+](C)[O-].OCCS",
 "reactions_kcal_mol": [
  {
   "product": "C=NC.O=[SH]CCO",
   "barrier": 43.9,
   "error": 0.6,
   "type": "substitution at oxygen"
  },
  {
   "product": "CN(O)CC(O)CS",
   "barrier": 51.2,
   "error": 0.6,
   "type": "addition"
  },
  {
   "product": "C=[N+](C)OCCO.[SH-]",
   "barrier": 56.3,
   "error": 0.6,
   "type": "substitution at carbon"
  },
  {
   "product": "CN(CS)OCCO",
   "barrier": 57.1,
   "error": 2.1
  },
  {
   "product": "C=CO.CN(O)CS",
   "barrier": 58.2,
   "error": 0.6
  }
 ]
}


{
 "reactant": "CCCO/C=C/SN",
 "reactions_kcal_mol": [
  {
   "product": "C=CC.NSCC=O",
   "barrier": 50.1,
   "error": 0.6,
   "type": "loss of propene"
  },
  {
   "product": "CCCOC=C=S.N",
   "barrier": 59.9,
   "error": 0.6,
   "type": "loss of ammonia"
  },
  {
   "product": "C=CC.NS/C=C/O",
   "barrier": 71.7,
   "error": 0.6,
   "type": "loss of propene"
  },
  {
   "product": "CCCC(C=O)SN",
   "barrier": 72.7,
   "error": 2.1,
   "type": "[1,3] shift of a group"
  },
  {
   "product": "C#CSN.CCCO",
   "barrier": 73.2,
   "error": 0.6
  }
 ]
}


{
 "reactant": "CO/C(Cl)=C1/C=NOCC1",
 "reactions_kcal_mol": [
  {
   "product": "CO/C(Cl)=C(/C=N)CC=O",
   "barrier": 56.1,
   "error": 2.1
  },
  {
   "product": "CO/C(Cl)=C1/[C]NOCC1",
   "barrier": 75.0,
   "error": 0.7,
   "type": "[1,2] hydrogen shift"
  },
  {
   "product": "C=C/C(CN=O)=C(/Cl)OC",
   "barrier": 92.7,
   "error": 0.7
  }
 ]
}


{
 "reactant": "C=CC(N)C=S.C=CC([SiH3])=S",
 "reactions_kcal_mol": [
  {
   "product": "N[C@H](C=S)[C@H]1CCC=C([SiH3])S1",
   "barrier": 12.3,
   "error": 0.8,
   "type": "[4+2] cycloaddition"
  },
  {
   "product": "N[C@H](C=S)[C@H]1CC=C([SiH3])SC1",
   "barrier": 12.4,
   "error": 0.8,
   "type": "[4+2] cycloaddition"
  },
  {
   "product": "C=CC(=[SiH2])S[C@H](C)[C@H](N)C=S",
   "barrier": 27.1,
   "error": 0.8,
   "type": "addition"
  },
  {
   "product": "C=CC(C=S)NS/C([SiH3])=C\\C",
   "barrier": 33.7,
   "error": 0.8,
   "type": "addition"
  }
 ]
}


{
 "reactant": "CC(=N)C1(C)C=CN1",
 "reactions_kcal_mol": [
  {
   "product": "CC(=N)/C(C)=C\\C=N",
   "barrier": 32.6,
   "error": 0.6,
   "type": "ring opening"
  },
  {
   "product": "CC#N.CC1=CCN1",
   "barrier": 49.2,
   "error": 0.6
  },
  {
   "product": "C[C@H]1N[C@@H]2C=N[C@]12C",
   "barrier": 72.4,
   "error": 0.6
  },
  {
   "product": "C=C=N.CC1=CCN1",
   "barrier": 73.8,
   "error": 0.6
  }
 ]
}


{
 "reactant": "C=[N+](C)[O-].N#CCCS",
 "reactions_kcal_mol": [
  {
   "product": "C=NC.N#CCCSO",
   "barrier": 38.5,
   "error": 0.7
  }
 ]
}